Isomers by computed energy, kcal/mol (gas phase, no zero-point energy; best shapes found; from a machine-learned potential, ±0.7 kcal/mol)

| isomer | energy |
|---|---|
| CC(=O)NCc1ccco1 | 0.0 |
| C/C(O)=N/Cc1ccco1 | 13.8 |
| CC(=O)NCC=C=CC=O | 31.5 |
| CC(=O)N1CC12CC=CO2 | 34.4 |